Calculated reaction path (gas phase, no zero-point energy; machine-learned potential, ±0.7 kcal/mol)

CN1C(O)=C=CCC1(C)Br → CN1C(=O)C=CCC1(C)Br ([1,3] hydrogen shift)

Reactant (Å):
C -0.9 -0.8 -1.7
N -0.1 0.0 -0.7
C 0.5 1.2 -1.1
O 1.0 1.2 -2.3
C 0.6 2.3 -0.2
C 0.7 2.0 1.1
C 0.7 0.5 1.5
C -0.2 -0.3 0.7
C -0.1 -1.8 0.9
Br -2.1 0.2 1.3
H -0.4 -1.7 -1.9
H -1.9 -0.9 -1.4
H -0.9 -0.2 -2.7
H 1.3 2.1 -2.4
H 0.5 2.7 1.9
H 1.7 0.1 1.3
H 0.5 0.3 2.5
H -0.9 -2.3 0.4
H -0.2 -2.0 2.0
H 0.8 -2.1 0.5

Transition state (Å), 13.1 kcal/mol above it:
C -0.7 -1.0 -1.8
N -0.1 -0.0 -0.8
C 0.3 1.2 -1.1
O 0.4 1.6 -2.4
C 0.7 2.3 -0.3
C 0.8 2.0 1.0
C 0.7 0.5 1.5
C -0.3 -0.3 0.6
C -0.1 -1.8 0.9
Br -2.2 0.2 1.1
H -0.1 -1.9 -1.8
H -1.7 -1.1 -1.5
H -0.6 -0.5 -2.8
H 0.7 2.6 -1.8
H 1.2 2.7 1.7
H 1.6 0.0 1.5
H 0.3 0.5 2.5
H -0.9 -2.4 0.4
H -0.3 -1.9 2.0
H 0.8 -2.1 0.6

Product (Å), at -57.0 kcal/mol:
C -0.6 -1.0 -1.8
N -0.0 -0.1 -0.8
C 0.2 1.2 -1.3
O 0.2 1.4 -2.5
C 0.6 2.2 -0.4
C 0.8 1.9 0.9
C 0.7 0.5 1.4
C -0.2 -0.3 0.5
C -0.2 -1.8 0.9
Br -2.1 0.3 1.0
H -0.1 -2.0 -1.7
H -1.7 -1.2 -1.5
H -0.5 -0.6 -2.8
H 0.7 3.2 -0.8
H 1.2 2.7 1.6
H 1.7 0.0 1.4
H 0.3 0.5 2.4
H -1.0 -2.3 0.4
H -0.3 -1.9 2.0
H 0.8 -2.2 0.6

Changing bonds at start, saddle and product (Å; atoms numbered as listed): O4–H14 0.97, 1.20, 2.56; C5–H14 2.35, 1.56, 1.08


CC1N=C[Si](C)(C)OC1=O → CC1=C(O)O[Si](C)(C)C=N1 ([1,3] hydrogen shift)

Reactant (Å):
C -2.4 -0.7 -1.0
C -1.1 -1.5 -0.8
N -0.9 -1.6 0.7
C -0.1 -0.8 1.3
Si 0.9 0.5 0.4
C 0.2 2.2 0.6
C 2.7 0.5 0.9
O 0.8 0.1 -1.2
C 0.0 -1.0 -1.7
O 0.2 -1.4 -2.8
H -3.2 -1.1 -0.4
H -2.6 -0.8 -2.1
H -2.2 0.3 -0.7
H -1.2 -2.5 -1.1
H -0.0 -0.9 2.4
H 0.3 2.6 1.6
H 0.7 3.0 -0.0
H -0.8 2.3 0.3
H 2.9 0.8 1.9
H 3.1 -0.5 0.7
H 3.3 1.2 0.2

Transition state (Å), 69.5 kcal/mol above it:
C -2.6 -0.8 -1.0
C -1.2 -1.3 -0.6
N -1.0 -1.4 0.8
C 0.0 -0.8 1.4
Si 1.1 0.5 0.5
C 0.3 2.2 0.5
C 2.9 0.5 0.9
O 1.0 -0.1 -1.1
C -0.1 -0.8 -1.5
O -0.1 -1.4 -2.6
H -3.3 -1.5 -0.5
H -2.7 -0.7 -2.0
H -2.8 0.2 -0.5
H -0.9 -2.1 -1.9
H 0.1 -0.9 2.4
H 0.3 2.6 1.5
H 0.9 2.9 -0.2
H -0.7 2.2 0.2
H 3.0 0.8 1.9
H 3.3 -0.5 0.8
H 3.4 1.2 0.2

Product (Å), at 15.7 kcal/mol:
C -2.6 -1.5 -0.9
C -1.3 -0.9 -0.4
N -1.2 -0.8 1.0
C -0.2 -0.2 1.6
Si 1.1 0.6 0.5
C 0.7 2.4 0.3
C 2.9 0.4 1.0
O 0.9 -0.2 -0.9
C -0.3 -0.7 -1.3
O -0.4 -0.9 -2.6
H -2.6 -2.6 -1.1
H -3.0 -1.0 -1.7
H -3.4 -1.4 -0.1
H -1.2 -1.4 -2.8
H -0.2 -0.3 2.6
H 0.8 3.0 1.2
H 1.4 2.9 -0.4
H -0.3 2.5 -0.1
H 3.1 0.9 2.0
H 3.1 -0.7 1.1
H 3.5 0.8 0.3

Bond lengths, start to saddle to product (Å; atoms in order): C2–H14 1.09, 1.51, 2.43; O10–H14 2.48, 1.26, 0.96


CNC(Cl)/C(C#N)=C/N → C/N=C/C(C#N)=C/N.Cl (loss of hydrogen chloride)

Reactant (Å):
C 1.4 -0.2 -2.5
N 0.7 -0.6 -1.3
C 0.3 0.4 -0.5
Cl -0.9 1.7 -1.4
C -0.5 -0.1 0.7
C -1.5 -1.1 0.5
N -2.3 -1.9 0.4
C -0.2 0.4 1.9
N -0.8 0.0 3.1
H 2.3 0.3 -2.2
H 0.9 0.4 -3.2
H 1.8 -1.1 -3.1
H -0.1 -1.3 -1.5
H 1.1 1.1 -0.2
H 0.5 1.2 2.1
H -0.8 0.6 3.9
H -1.6 -0.6 3.0

Transition state (Å), 15.4 kcal/mol above it:
C 1.4 -0.0 -2.6
N 0.6 -0.6 -1.4
C 0.7 -0.0 -0.2
Cl -1.6 1.2 -1.6
C -0.2 -0.3 0.8
C -1.2 -1.3 0.7
N -2.0 -2.2 0.7
C -0.1 0.4 2.0
N -1.0 0.3 3.0
H 2.3 0.5 -2.2
H 0.7 0.7 -3.0
H 1.6 -0.8 -3.2
H -0.3 -1.0 -1.6
H 1.5 0.7 -0.1
H 0.6 1.2 2.1
H -1.0 1.0 3.7
H -1.8 -0.3 2.9

Product (Å), at 3.2 kcal/mol:
C 1.2 0.4 -2.5
N 0.3 -0.0 -1.4
C 0.7 0.2 -0.2
Cl -2.1 -1.1 -3.2
C -0.2 -0.1 0.9
C -1.4 -0.7 0.8
N -2.5 -1.2 0.8
C 0.3 0.2 2.2
N -0.4 -0.0 3.3
H 2.1 0.9 -2.1
H 0.7 1.0 -3.2
H 1.5 -0.5 -3.0
H -1.2 -0.7 -2.3
H 1.6 0.7 -0.0
H 1.2 0.7 2.3
H -0.1 0.2 4.2
H -1.3 -0.5 3.3

Changing bonds at start, saddle and product (Å; atoms numbered as listed): N2–H13 1.01, 1.02, 1.82; C3–Cl4 1.89, 2.98, 4.20; Cl4–H13 3.02, 2.59, 1.31